Calculated barriers (electronic energies, gas phase; relative to separate molecules)

# COC(=O)C(C)=C(C)C
- C=C(C)/C(C)=C(\O)OC: barrier 39.6 ± 0.4 kcal/mol
- CC(C)=C(C)C1(O)CO1: barrier 89.5 ± 0.4 kcal/mol
- C=C(C)[C@]1(C)O[C@H]1OC: barrier 89.6 ± 0.4 kcal/mol
- C=O.CC(C)=C(C)[C]O: barrier 97.8 ± 0.4 kcal/mol


# C=[B-]1C[O+]=C1C.CN[C@H]1N[C@@H]1C
- C=[B-]1CO[C@]1(C)[C@@H](C)/[NH+]=C\NC: barrier 34.0 ± 0.8 kcal/mol


# C/C=C(\CO)C(=C=N)CO
- CC/C(CO)=C(\C#N)CO: barrier 40.5 ± 0.7 kcal/mol
- C/C=C1\COC(=N)C1CO: barrier 54.0 ± 0.7 kcal/mol
- C=O.CCC(=C=C=N)CO: barrier 55.0 ± 0.7 kcal/mol
- C/C=C(/C=C=N)CO.C=O: barrier 64.7 ± 0.7 kcal/mol
- C/C=C(\CO)C(C#N)CO: barrier 64.8 ± 0.7 kcal/mol
- CCC1(C(=C=N)CO)CO1: barrier 66.5 ± 0.8 kcal/mol
- C=CC(=C)C(=C=N)CO.O: barrier 67.2 ± 0.8 kcal/mol
- C/C=C(\CO)C1(C=N)CO1: barrier 72.8 ± 0.7 kcal/mol
- C/C=C(\CO)C1COC1=N: barrier 73.5 ± 0.7 kcal/mol


# CNOC#CC#CCl
- C=N.O=C=CC#CCl: barrier 13.2 ± 0.7 kcal/mol


# OC1NCCN=C1S
- OC1NCCNC1=S: barrier 25.9 ± 0.6 kcal/mol
- NCC/N=C(/S)C=O: barrier 37.7 ± 0.6 kcal/mol
- O.SC1=NCCN=C1: barrier 52.8 ± 0.6 kcal/mol
- O.SC1=CNCC=N1: barrier 61.5 ± 0.6 kcal/mol
- S.[C-]#[N+]CCNC=O: barrier 65.7 ± 0.6 kcal/mol
- O=CNCC/N=C/S: barrier 85.3 ± 2.1 kcal/mol


# COC1(N)OCCO1
- COC(=N)OCCO: barrier 42.0 ± 0.6 kcal/mol
- CO.N=C1OCCO1: barrier 50.8 ± 0.6 kcal/mol
- CC=O.COC(N)=O: barrier 63.1 ± 0.6 kcal/mol
- COCCOC(N)=O: barrier 74.0 ± 0.6 kcal/mol